Calculated reaction path (gas phase, electronic energies; machine-learned potential, ±0.7 kcal/mol)

C=C=C(C)N(C)SC#N → C=C(N=C=S)/C(C)=N\C ([3,3] sigmatropic shift)

Reactant (Å):
C -1.808 -1.721 0.198
C -0.930 -0.783 0.443
C -0.037 0.134 0.738
C -0.190 1.083 1.887
N 1.176 0.245 -0.018
C 1.431 -0.844 -0.961
S 1.476 1.777 -0.661
C 0.254 1.905 -1.851
N -0.591 1.937 -2.650
H -1.718 -2.707 0.635
H -2.653 -1.533 -0.452
H 0.666 0.996 2.557
H -1.100 0.856 2.435
H -0.242 2.114 1.539
H 0.677 -0.882 -1.751
H 1.414 -1.781 -0.410
H 2.412 -0.691 -1.399

Transition state (Å), 21.7 kcal/mol above it:
C -1.890 -1.239 -0.445
C -0.962 -0.417 -0.038
C 0.056 0.090 0.736
C -0.268 1.067 1.826
N 1.334 -0.011 0.360
C 1.635 -1.022 -0.657
S 1.622 1.866 -0.891
C 0.116 1.645 -1.436
N -0.987 1.215 -1.536
H -2.028 -2.188 0.057
H -2.522 -0.984 -1.282
H 0.559 1.112 2.529
H -1.181 0.783 2.344
H -0.412 2.060 1.395
H 0.967 -0.982 -1.519
H 1.537 -2.000 -0.186
H 2.662 -0.889 -0.982

Product (Å), at -30.9 kcal/mol:
C -2.061 -0.356 -0.562
C -0.834 0.155 -0.436
C 0.035 -0.061 0.775
C -0.500 0.476 2.068
N 1.166 -0.642 0.751
C 1.680 -1.187 -0.494
S 1.889 2.472 -2.184
C 0.672 1.599 -1.716
N -0.299 0.948 -1.445
H -2.475 -0.959 0.231
H -2.647 -0.187 -1.451
H 0.181 0.219 2.875
H -1.488 0.066 2.274
H -0.607 1.560 2.011
H 0.920 -1.355 -1.261
H 2.169 -2.131 -0.269
H 2.436 -0.510 -0.890

Changing bonds at start, saddle and product (Å; atoms numbered as listed): N5–S7 1.69, 2.27, 4.34; C2–N9 4.13, 2.22, 1.39


O=C1SC[C@H]2CSN[C@H]1N2 → C=C1CSC(=O)C([NH2+][S-])N1

Reactant (Å):
O -2.474 -1.336 -1.466
C -1.775 -0.597 -0.828
S -1.739 1.164 -1.304
C -0.219 1.886 -0.515
C 0.429 0.648 0.049
C 1.823 0.340 0.531
S 1.665 -1.536 0.778
N 0.178 -1.952 0.053
C -0.991 -1.076 0.419
N -0.531 0.121 1.038
H -0.516 2.606 0.242
H 0.349 2.361 -1.313
H 0.405 -0.002 -0.829
H 2.080 0.755 1.505
H 2.592 0.576 -0.201
H 0.262 -2.105 -0.942
H -1.681 -1.635 1.049
H -0.056 -0.103 1.904

Transition state (Å), 33.2 kcal/mol above it:
O -2.786 -1.321 -1.114
C -1.902 -0.601 -0.723
S -1.664 0.978 -1.508
C -0.229 1.754 -0.665
C 0.451 0.759 0.233
C 1.786 0.801 0.656
S 1.616 -1.951 0.650
N 0.270 -1.579 -0.297
C -0.945 -1.040 0.386
N -0.497 0.117 1.128
H -0.610 2.599 -0.093
H 0.439 2.107 -1.447
H 0.589 -0.229 -0.565
H 2.073 0.534 1.657
H 2.525 1.295 0.038
H 0.127 -2.120 -1.142
H -1.428 -1.781 1.018
H -0.014 -0.209 1.956

Product (Å), at -8.3 kcal/mol:
O -2.344 -1.340 -1.406
C -1.668 -0.499 -0.855
S -1.550 1.105 -1.543
C -0.436 1.994 -0.403
C 0.472 1.077 0.339
C 1.802 1.205 0.355
S 1.245 -2.576 1.116
N 0.193 -1.895 -0.179
C -0.843 -0.921 0.357
N -0.227 0.116 1.110
H -1.058 2.552 0.295
H 0.125 2.686 -1.027
H 0.782 -1.410 -0.856
H 2.414 0.517 0.922
H 2.282 2.014 -0.175
H -0.297 -2.642 -0.665
H -1.477 -1.528 1.000
H 0.387 -0.340 1.785

Changing bonds at start, saddle and product (Å; atoms numbered as listed): C5–H13 1.09, 1.28, 2.78; C6–S7 1.90, 2.76, 3.90; N8–H13 2.15, 1.41, 1.02